Calculated reactions (electronic energies, gas phase; products apart)

reactant: [SiH3]C([OH:1])/[CH:2]=C\C(c1ccccc1)=[O:3]
product: [SiH3][C@H]1[O:1][C@H:2]1/C=C(/c1ccccc1)[OH:3]
bonds: broken O1-H4; formed O1-C2, O3-H4
barrier: 1.56 ± 0.04 eV
reaction energy: 0.74 ± 0.04 eV

reactant: O=C(/C=[CH:3]\[CH:1]([SiH3])[OH:2])c1ccccc1
product: O=C(C=[CH2:3])c1ccccc1.[SiH3][CH:1]=[O:2]
bonds: broken C1-C3, O2-H4; formed C3-H4
barrier: 4.34 ± 0.04 eV
reaction energy: 1.01 ± 0.04 eV


reactant: O=C(/C=C/[CH:1]([OH:2])[Br:3])OC(F)(F)F
product: O=C(/C=C/[CH:1]=[O:2])OC(F)(F)F.[BrH:3]
bonds: broken C1-Br3, O2-H4; formed Br3-H4
barrier: 1.35 ± 0.04 eV
reaction energy: 0.52 ± 0.04 eV

reactant: O=C(OC(F)(F)F)/[CH:3]=[CH:2]/C(Br)[OH:1]
product: O=C(OC(F)(F)F)[CH2:3][C@@H:2]1[C@H](Br)[O:1]1
bonds: broken O1-H4; formed O1-C2, C3-H4
barrier: 3.09 ± 0.04 eV
reaction energy: 0.65 ± 0.04 eV

reactant: O=C(OC(F)(F)F)/[CH:3]=[CH:2]/C(Br)[OH:1]
product: O=C(OC(F)(F)F)[CH2:3][C@H:2]1[C@H](Br)[O:1]1
bonds: broken O1-H4; formed O1-C2, C3-H4
barrier: 3.18 ± 0.04 eV
reaction energy: 0.68 ± 0.04 eV

reactant: OC(Br)/C=[CH:1]/C(OC(F)(F)F)=[O:2]
product: OC(Br)C=[C:1]=C(OC(F)(F)F)[OH:2]
bonds: broken C1-H3; formed O2-H3
barrier: 3.56 ± 0.04 eV
reaction energy: 1.78 ± 0.04 eV


reactant: CN(C)C(/C=[CH:2]/C[OH:1])=[O:3]
product: CN(C)/C(=C/[CH:2]1C[O:1]1)[OH:3]
bonds: broken O1-H4; formed O1-C2, O3-H4
barrier: 2.15 ± 0.03 eV
reaction energy: 1.23 ± 0.03 eV

reactant: CN(C)C(/[CH:1]=C/CO)=[O:2]
product: CN(C)C(=[C:1]=CCO)[OH:2]
bonds: broken C1-H3; formed O2-H3
barrier: 2.86 ± 0.03 eV
reaction energy: 1.69 ± 0.03 eV

reactant: CN(C)C(=O)/[CH:3]=[CH:2]/C[OH:1]
product: CN(C)C(=O)[CH2:3][CH:2]1C[O:1]1
bonds: broken O1-H4; formed O1-C2, C3-H4
barrier: 2.94 ± 0.03 eV
reaction energy: 0.44 ± 0.03 eV

reactant: CN(C)C(/C=C/[CH2:1]O)=[O:2]
product: CN(C)/C(=C/C=[CH:1]/O)[OH:2]
bonds: broken C1-H3; formed O2-H3
barrier: 2.96 ± 0.03 eV
reaction energy: 0.69 ± 0.03 eV

reactant: C[N:3]([C:2](=O)/C=[CH:1]/CO)[CH3:4]
product: C[N:3]=[CH2:4].O=[C:2]=C[CH2:1]CO
bonds: broken C2-N3, C4-H5; formed C1-H5
barrier: 3.08 ± 0.03 eV
reaction energy: 1.58 ± 0.03 eV

reactant: CN(C(/C=C/CO)=[O:1])[CH3:2]
product: C[N+]([C-](/C=C/CO)[OH:1])=[CH2:2]
bonds: broken C2-H3; formed O1-H3
barrier: 3.96 ± 0.09 eV
reaction energy: 2.13 ± 0.03 eV